Easiest reactions found, calculated (electronic energies, gas phase; products apart; closed-shell steps only)

Start: C[C@@]1(F)CC[C@]1(F)C(N)=O

| product | barrier (kJ/mol) | reaction energy (kJ/mol) |
|---|---|---|
| C[C@@]1(F)CC[C@]1(F)C(=N)O | 224 ± 3 | 55 ± 3 |
| C=C(F)CC/C(F)=C(\N)O | 291 ± 3 | 116 ± 3 |
| C=C(C)F.C=C(F)C(N)=O | 302 ± 9 | 106 ± 3 |
| CC1(F)CCOC(N)=C1F | 304 ± 9 | 55 ± 3 |
| C[C@@]1(F)CC[C@H]1F.N=C=O | 392 ± 3 | 76 ± 3 |

Start: CC/C(S)=C(\C)N(C)O

| product | barrier (kJ/mol) | reaction energy (kJ/mol) |
|---|---|---|
| CCC(=S)/C(C)=N/C.O | 101 ± 3 | -120 ± 3 |

Start: C/C=C1\BNCCN1

| product | barrier (kJ/mol) | reaction energy (kJ/mol) |
|---|---|---|
| C=CNBC(=N)CC | 329 ± 2 | 41 ± 2 |
| C=N/C(BNC)=C/C | 465 ± 2 | 70 ± 2 |
| C=NB/C(=C\C)NC | 496 ± 2 | 133 ± 2 |

Start: C=Cc1cs[nH]oo1

| product | barrier (kJ/mol) | reaction energy (kJ/mol) |
|---|---|---|
| C=CC(=O)/C=[S+]\N[O-] | 15 ± 2 | -146 ± 2 |

Start: CCSSC(=S)C#CC(C)C

| product | barrier (kJ/mol) | reaction energy (kJ/mol) |
|---|---|---|
| CC(C)C#CC(=S)S.CC=S | 180 ± 3 | 120 ± 3 |
| CC(C)C1CCSSC2=C1S2 | 311 ± 3 | 46 ± 3 |
| CC(C)C#CC1(S)CCSS1 | 324 ± 3 | -9 ± 3 |
| CC(C)C1=C=C(S)SSCC1 | 335 ± 3 | -4 ± 3 |
| CCSSC1=C([C@@H]2C[C@H]2C)S1 | 341 ± 3 | 115 ± 3 |

Start: C=C(N)OC(O)F

| product | barrier (kJ/mol) | reaction energy (kJ/mol) |
|---|---|---|
| CC(N)=O.O=CF | 73 ± 2 | -72 ± 2 |
| C=C(N)OC=O.F | 160 ± 2 | 13 ± 2 |
| CC(=N)OC(O)F | 247 ± 2 | -49 ± 2 |
| C=C(N)F.O=CO | 251 ± 2 | 13 ± 2 |
| C=C=N.OC(O)F | 272 ± 2 | 94 ± 2 |

Start: C#C/C(SC)=C(/C)N

| product | barrier (kJ/mol) | reaction energy (kJ/mol) |
|---|---|---|
| C=C=C(SC)C(C)=N | 188 ± 2 | -2 ± 2 |

Start: C=C=C[C@@H](O)[C@H](C)CN

| product | barrier (kJ/mol) | reaction energy (kJ/mol) |
|---|---|---|
| C#CC.CC(C=O)CN | 184 ± 3 | 52 ± 3 |
| C#C/C=C\C(C)CN.O | 253 ± 3 | 48 ± 3 |
| C=C=CC=O.CCCN | 379 ± 3 | 49 ± 3 |